Computed reactions and their energies (gas phase, no zero-point energy; reactants and products apart; closed-shell steps only; machine-learned potential, ±0.6 kcal/mol)

**NC(S)=C=C=S**
- NC(=S)C#CS: ΔE 0.2 kcal/mol
- NC(=S)C=C=S: ΔE -16.3 kcal/mol
- N=C(S)C#CS: ΔE 11.6 kcal/mol
- N=C(S)C=C=S: ΔE -4.5 kcal/mol
- N=C=C=C=S.S: ΔE 19.0 kcal/mol
**C/C(OC(N)O)=C(/Cl)C(=N)Br**
- CC(=O)C(Cl)C(=N)Br.NC=O: ΔE -11.7 kcal/mol
- C/C(O)=C(/Cl)C(=N)Br.NC=O: ΔE -4.6 kcal/mol
- Br.C/C(OC(N)O)=C(/Cl)C#N: ΔE 2.3 kcal/mol
- C/C(O)=C(/Cl)C(=N)Br.N=CO: ΔE 6.1 kcal/mol
- C/C(OC=N)=C(/Cl)C(=N)Br.O: ΔE 11.3 kcal/mol
**CBC(CC)PC**
- CBC.CCC=P: ΔE 28.9 kcal/mol
- C/B=C/CC.CP: ΔE 44.5 kcal/mol
- CCC(C)BPC: ΔE 4.8 kcal/mol
**C/C(N)=C\C#N.CC/C=N/CC**
- CCCN(CC)C(C#N)C(C)=N: ΔE -2.6 kcal/mol
**C[C@]1(C=N)CC[C@H]1N**
- C/C(=C\N)CCC=N: ΔE -4.3 kcal/mol
- CC(C=N)CCC=N: ΔE -5.2 kcal/mol
- CCC(C)(C=N)C=N: ΔE -5.9 kcal/mol
**C=C(O)O/C=C/C(C)F**
- C=C=O.CC(F)CC=O: ΔE 1.7 kcal/mol
- C=C=O.CC(F)/C=C/O: ΔE 9.7 kcal/mol
- C#CC(C)F.CC(=O)O: ΔE 3.2 kcal/mol
- CC(F)/C=C/CC(=O)O: ΔE -34.5 kcal/mol
- C#CO.CC(F)CC=O: ΔE 35.3 kcal/mol
**COC1C=C1C(N)=O**
- C=O.NC(=O)C1=CC1: ΔE 14.3 kcal/mol
- C=O.NC(=O)C1C=C1: ΔE 12.4 kcal/mol
- COC1C=C1C(=N)O: ΔE 11.3 kcal/mol
- CO[C@H]1C2=C(N)O[C@@H]21: ΔE 53.6 kcal/mol
- N/C(O)=C1/[C@@H]2CO[C@H]12: ΔE 17.9 kcal/mol
**CC1=C(SOP)NC1**
- CC1C[NH+]=C1SP[O-]: ΔE -42.9 kcal/mol
- C=C(C)C(=N)SOP: ΔE -20.7 kcal/mol
**CO[C@H]1OC=C[C@H]1F**
- CO[C@@H]1[C@H](F)[C@@H]1C=O: ΔE 18.4 kcal/mol
- COC/C(F)=C\C=O: ΔE 5.2 kcal/mol
- CO/C=C(\F)CC=O: ΔE 7.1 kcal/mol
- C[C@H](C=O)[C@@H](F)C=O: ΔE -13.2 kcal/mol
- CO/C=C\C(F)C=O: ΔE 6.8 kcal/mol
**CC[C@H](C)[C@@]1(O)CN1**
- CCC(C)C(=O)CN: ΔE -21.2 kcal/mol
- [CH2-]/[NH+]=C(/O)C(C)CC: ΔE 27.5 kcal/mol
- CCC(C)/C(O)=N\C: ΔE -20.1 kcal/mol
- CCC(C)C(=O)NC: ΔE -34.3 kcal/mol
- CCC(C)C1=CN1.O: ΔE 53.7 kcal/mol
**CN1NC(C=O)=C1CO**
- C/N=C(\CO)C(=N)C=O: ΔE -33.2 kcal/mol
- C/N=C(/CO)C(=N)C=O: ΔE -28.8 kcal/mol
- C[N+]1=N/C(=C\O)[C-]1CO: ΔE 23.0 kcal/mol
- C[N+]1=NC(C=O)[C-]1CO: ΔE 20.2 kcal/mol
- C/N=C(\CO)C(N)=C=O: ΔE -25.3 kcal/mol
- C=[N+]1N/C(=C/[O-])C1CO: ΔE 41.1 kcal/mol
**S=C1NC=CC1Br**
- Br.S=C1C=CC=N1: ΔE 26.4 kcal/mol
- SC1=NC=CC1Br: ΔE 10.2 kcal/mol
- [S-]C1[NH+]=CC=C1Br: ΔE 30.9 kcal/mol
- [S-]C1=C(Br)CC=[NH+]1: ΔE 26.8 kcal/mol